Calculated barriers (gas phase, no zero-point energy)

C=C(S)C1=C(CO)CN1

| product | barrier (kcal/mol) |
|---|---|
| C=C(S)C(=N)C(=C)CO | 32.2 ± 0.6 |
| C/C(S)=C1/NC/C1=C/O | 42.8 ± 0.7 |
| CC(=S)C1=C(CO)CN1 | 55.1 ± 0.6 |
| OC[C@@]12CN[C@@H]1C(=S)C2 | 65.7 ± 2.1 |
| SC1COCC2=C1NC2 | 70.2 ± 0.7 |
| C=C(S)C1=NCC1=C.O | 73.5 ± 0.7 |